Ring opening, calculated barrier and reaction energy (electronic energies, gas phase)

barrier, reaction energy in kJ/mol
FOC1=CC(NS)C1 → C=C(/C=C/NS)OF: 98 ± 2, -53 ± 2
O=NC1=C(Br)CC1 → C=C(Br)C(=C)N=O: 150 ± 2, -18 ± 2
CN1C=[N+]([SiH](Cl)[BH-]=C=S)OC1 → CN(/C=N/[SiH](Cl)BC#[S+])C[O-]: 64 ± 9, 9 ± 9
C=NC1OC=C1S → C=N/C=C(\S)C=O: 71 ± 2, -114 ± 2
N#CC(=O)OC1C=CN1O → N#CC(=O)O/C=C\C=N\O: 100 ± 3, -96 ± 3
CC1=C([C@@H](O)O[SiH3])[C@@H](C)[C@@H]1O → C/C=C(/C(C)=C/O)C(O)O[SiH3]: 123 ± 3, -19 ± 3